Computed reactions and their energies (gas phase, electronic energies; relative to separate molecules; from a machine-learned potential, ±0.6 kcal/mol)

Reactant: C=[N+]=[N-].N#CCC1CCC1
Product: C1CC(CC2=NN=NC2)C1
Reaction energy: -11.3 kcal/mol

Reactant: C=[N+]=[N-].N#CCC1CCC1
Product: C1CC(CC2=NCN=N2)C1
Reaction energy: -24.8 kcal/mol

Reactant: C=[N+]=[N-].N#CCC1CCC1
Product: C=N[N-][N+]#CCC1CCC1
Reaction energy: +37.9 kcal/mol

Reactant: C=[N+]=[N-].N#CCC1CCC1
Product: C=NNC(C#N)C1CCC1
Reaction energy: -13.4 kcal/mol

Reactant: CNC.N#CCCC#N
Product: CN(C)C(=N)CCC#N
Reaction energy: -15.7 kcal/mol

Reactant: CNC.N#CCCC#N
Product: [CH2-][NH+](C)C(=N)CCC#N
Reaction energy: +50.2 kcal/mol

Reactant: CNC.N#CCCC#N
Product: C/N=C(/CCC#N)NC
Reaction energy: -11.9 kcal/mol

Reactant: CNC.N#CCCC#N
Product: CN(C)C1=NC(=N)CC1
Reaction energy: -24.5 kcal/mol

Reactant: CNC.N#CCCC#N
Product: CNCC(=N)CCC#N
Reaction energy: -12.1 kcal/mol